Calculated reactions, lowest barriers found (electronic energies, gas phase; products apart, ions in contact; from a machine-learned potential)

Reactions of C=C(/C=C/CC#N)C(N)=O
  C=C(/C=C/CC#N)C(=N)O   barrier 1.98 ± 0.03 eV; reaction energy 0.54 ± 0.03 eV  ([1,3] hydrogen shift)
  CC1(/C=C/CC#N)NC1=O   barrier 2.96 ± 0.03 eV; reaction energy 1.45 ± 0.03 eV
  C=C=CCCC#N.N=C=O   barrier 3.19 ± 0.03 eV; reaction energy 1.32 ± 0.03 eV  (loss of isocyanic acid)
  C=C/C=C/CC#N.N=C=O   barrier 3.55 ± 0.03 eV; reaction energy 0.71 ± 0.03 eV  (loss of isocyanic acid)
  C=C1CC(CC#N)NC1=O   barrier 3.64 ± 0.03 eV; reaction energy -0.50 ± 0.03 eV

Reactions of C=C(/C=C/CC)CF
  CCC1C=C(CF)C1   barrier 1.94 ± 0.02 eV; reaction energy 0.45 ± 0.02 eV  (ring closure (ring of 4))
  C/C(=C\C1CC1)CF   barrier 3.14 ± 0.02 eV; reaction energy 0.34 ± 0.02 eV
  CCC(F)C=C1CC1   barrier 3.78 ± 0.09 eV; reaction energy 0.76 ± 0.02 eV

Reactions of C=C/C=C/C#N
  N#CC1C=CC1   barrier 1.95 ± 0.02 eV; reaction energy 0.56 ± 0.02 eV  (ring closure (ring of 4))
  C=CC=C=C=N   barrier 4.71 ± 0.02 eV; reaction energy 1.70 ± 0.02 eV
  [C-]#[N+]CC1C=C1   barrier 4.72 ± 0.02 eV; reaction energy 2.56 ± 0.02 eV
  C=CC1=CC1=N   barrier 4.80 ± 0.02 eV; reaction energy 2.09 ± 0.02 eV
  C=C=CC=C=N   barrier 4.82 ± 0.02 eV; reaction energy 1.73 ± 0.02 eV  ([1,5] hydrogen shift)
  N=C=CC1C=C1   barrier 5.14 ± 0.02 eV; reaction energy 2.72 ± 0.02 eV

Reactions of C=C(/C=C/SC)CCl
  CSC1C=C(CCl)C1   barrier 1.72 ± 0.02 eV; reaction energy 0.45 ± 0.02 eV  (ring closure (ring of 4))
  C/[S+]=C/C=C1CC1.[Cl-]   barrier 2.61 ± 0.02 eV; reaction energy 2.11 ± 0.02 eV  (loss of chloride)
  C/C(=C\C1CS1)CCl   barrier 3.18 ± 0.02 eV; reaction energy -0.14 ± 0.02 eV
  C=C(CCl)C(C)C=S   barrier 3.29 ± 0.09 eV; reaction energy 0.06 ± 0.02 eV  ([1,3] shift of a group)
  C=[S+][CH-]/C=C(/C)CCl   barrier 3.78 ± 0.02 eV; reaction energy 1.22 ± 0.02 eV  ([1,6] hydrogen shift)